Calculated start, saddle point and product (electronic energies, gas phase; ±1.6 kJ/mol)

C#CC#C.[Cl-] → [CH-]=C=C=CCl (addition)

7
reactant, positions in Å
C 0.029 -0.026 0.077
C -0.681 0.925 -0.179
C 0.834 -1.099 0.366
C 1.546 -2.045 0.620
H -1.324 1.784 -0.410
H 2.172 -2.871 0.843
Cl -2.586 3.480 -0.864

7
transition state, 130 kJ/mol above the reactant
C -0.447 0.077 0.168
C -0.773 1.207 -0.322
C 0.573 -0.818 0.231
C 1.514 -1.620 0.276
H -0.347 1.984 -0.935
H 1.957 -2.534 0.596
Cl -2.570 2.004 -0.000

7
product, 122 kJ/mol relative to the reactant
C -0.778 -0.102 0.408
C -0.891 1.067 -0.191
C 0.432 -0.792 0.275
C 1.464 -1.452 0.202
H -0.195 1.635 -0.802
H 2.290 -2.116 0.217
Cl -2.416 2.059 -0.095

Changing bonds at start, saddle and product (Å; atoms numbered as listed): C2-Cl7 3.26, 1.99, 1.82